Addition, calculated (electronic energies, gas phase; relative to the pair in contact; closed-shell steps only; machine-learned potential)

barrier, reaction energy in kJ/mol
Cc1ccc(CCBr)cc1.[C-]#N → CC1=C[CH-]C(CCBr)=CC1C#N: 154 ± 4, 116 ± 4
COc1ccc(CCBr)cc1.[OH-] → COC1=C[CH-]C(CCBr)=CC1O: 85 ± 4, 61 ± 4
CC#[O+].CC(Br)c1ccc(F)cc1 → CC(=[OH+])C1C=C(F)C=C/C1=C(\C)Br: 117 ± 4, 58 ± 4
C=C[O-].CC(Br)B(O)O → C=CO[B-](O)(O)C(C)Br: 21 ± 3, -75 ± 3
C#CC(C)Br.[C-]#N → [CH-]=C(C#N)C(C)Br: 81 ± 2, -30 ± 2
C=[OH+].ClCCBr → OC[Br+]CCCl: 32 ± 2, 5 ± 2
OCCBr.[CH2-]C#N → C=C([NH-])OCCBr: 165 ± 2, 74 ± 2
C=C(C)C(C)Br.[C-]#N → [CH2-][C@@](C)(C#N)[C@H](C)Br: 137 ± 2, 119 ± 2
C=Cc1cccc[nH+]1.N → CC([NH3+])c1ccccn1: 270 ± 3, -5 ± 3
C#CCC(C)Br.C[S-] → CS/C=[C-]\CC(C)Br: 60 ± 2, 46 ± 2